Isomers, calculated energies in eV (gas phase, no zero-point energy; best shapes found; ±0.02 eV)

| isomer | energy |
|---|---|
| CC[C@@H]1CC[C@@H](OC(C)=O)C1 | 0.00 |
| C/C=C/CC(CC)OC(C)=O | 0.60 |
| C=C(O)O[C@@H]1CC[C@@H](CC)C1 | 1.28 |

| isomer | energy |
|---|---|
| CC1(Cl)CCCC1 | 0.00 |
| ClCC1CCCC1 | 0.21 |
| C=CCCCCCl | 0.91 |

| isomer | energy |
|---|---|
| CC(=S)C(=S)C1(CCO)CC1 | 0.00 |
| CC(=S)C1SOCCC12CC2 | 0.10 |
| C=C(S)C(=S)C1(CCO)CC1 | 0.30 |

| isomer | energy |
|---|---|
| CCC(=O)CC(S)(CF)[SiH2]O | 0.00 |
| CC[C@@]1(O)C[C@](S)(CF)[SiH2]O1 | 0.14 |
| CC/C(O)=C/C(S)(CF)[SiH2]O | 0.54 |

| isomer | energy |
|---|---|
| COC(O)=C=CSC | 0.00 |
| COC(=C=CO)SC | 0.26 |
| COC#CC(O)SC | 0.74 |
| CO/C=C1/OC1SC | 0.76 |

| isomer | energy |
|---|---|
| ClCC1=NCSC1 | 0.00 |
| ClCC1C=NCS1 | 0.07 |
| C=N/C(=C/S)CCl | 0.98 |
| C=NC(Cl)CC=S | 0.98 |
| C=NC(C=S)CCl | 1.10 |